Isomers by computed energy, kJ/mol (electronic energies, gas phase; best shapes found; from a machine-learned potential)

C#CCCN(C)C(=O)CC=C  0
C#CCCN(C)/C(O)=C/C=C  75 ± 3
C=CCC1(O)C=C=CCN1C  152 ± 3

---

C=C/C(C)=C1/CC(S)/C1=C/C  0
C=C=C(C)C(=C)/C(=C/S)CC  37 ± 3
C=C=C(C)C1=C(CC)C(S)C1  52 ± 3

---

Cc1ccc(C2=CCCS2(=O)=O)cc1  0
C=CCC(c1ccc(C)cc1)=S(=O)=O  151 ± 4
Cc1ccc(C2=S(=O)(O)CC=C2)cc1  184 ± 4

---

CC[C@H]1C(=O)[C@H](C)P1C  0
CCC1C(O)=C(C)P1C  44 ± 3
CC/C=P(\C)=C(\C)C=O  152 ± 3

---

C=C[C@H]1CC[C@@H](O)[C@@H]1C  0
C=CCCC/C=C(/C)O  50 ± 2
C=C[C@H]1CC[C@H]1[C@@H](C)O  79 ± 2

---

C=CN(C)CC(=O)Cl  0
C/C=[N+](C)\C=C(/[O-])Cl  38 ± 2
C=CN(C)/C=C(/O)Cl  83 ± 2
C=C(Cl)OC/C=N/C  88 ± 2
C=C(Cl)OC/C=N\C  108 ± 2